Isomers by computed energy, kcal/mol (gas phase, no zero-point energy; best shapes found; ±0.7 kcal/mol)

isomer,energy
CC1=C(N)CC(O)CN1N,0.0
C/C(N)=C(/C)N(N)CC=O,13.7
C=C(N)C(C)N(N)CC=O,15.3
CC1=C([NH3+])[CH-]C(O)CN1N,66.5